Computed reactions, easiest found (electronic energies, gas phase; products apart; machine-learned potential, ±0.4 kcal/mol)

C#CON1NN1
  C=C=O.N1=NN1   ΔE = -59.5 kcal/mol, Ea = 2.2 kcal/mol  (loss of ketene)
  C#CO/N=[NH+]/[NH-]   ΔE = -19.8 kcal/mol, Ea = 27.7 kcal/mol  (ring opening)